Computed reactions, easiest found (gas phase, no zero-point energy; reactants and products apart; closed-shell steps only)

# C[C@@H]1O[C@]12SS[C@H]2C
1. CC(=O)[C@H]1SS[C@H]1C; reaction energy -20.1 ± 0.6 kcal/mol; barrier 47.2 ± 0.6 kcal/mol

* * *

# CC#CSC=O.CC(=O)C(O)O
1. CC(=O)C(O)O/C(C)=C/SC=O; reaction energy -32.7 ± 0.8 kcal/mol; barrier 47.1 ± 0.9 kcal/mol  (addition)
2. C/C=C(/OC(O)C(C)=O)SC=O; reaction energy -30.4 ± 0.8 kcal/mol; barrier 54.6 ± 0.8 kcal/mol  (addition)

* * *

# CC(F)OOBr
1. C=COOBr.F; reaction energy 21.5 ± 0.4 kcal/mol; barrier 63.3 ± 0.4 kcal/mol  (loss of hydrogen fluoride)
2. CC(OF)OBr; reaction energy 23.0 ± 0.4 kcal/mol; barrier 71.6 ± 0.4 kcal/mol

* * *

# COC(C)(O)C(C)C
1. CC(=O)C(C)C.CO; reaction energy 10.4 ± 0.3 kcal/mol; barrier 43.7 ± 0.3 kcal/mol  (loss of methanol)
2. C=C(OC)C(C)C.O; reaction energy 16.7 ± 0.3 kcal/mol; barrier 62.7 ± 0.3 kcal/mol  (loss of water)
3. C=C(O)C(C)C.CO; reaction energy 21.5 ± 0.3 kcal/mol; barrier 65.8 ± 0.3 kcal/mol  (loss of methanol)
4. C.COC(=O)C(C)C; reaction energy -5.7 ± 0.3 kcal/mol; barrier 77.5 ± 0.4 kcal/mol  (loss of methane)
5. CCC.COC(C)=O; reaction energy -2.6 ± 0.3 kcal/mol; barrier 81.0 ± 0.3 kcal/mol
6. COC(C)(C)C(C)O; reaction energy 5.8 ± 0.3 kcal/mol; barrier 104.4 ± 0.3 kcal/mol

* * *

# COC(O)CF
1. CO.O=CCF; reaction energy 17.1 ± 0.4 kcal/mol; barrier 45.7 ± 0.4 kcal/mol  (loss of methanol)
2. COCC=O.F; reaction energy 11.8 ± 0.4 kcal/mol; barrier 66.1 ± 0.4 kcal/mol  (loss of hydrogen fluoride)
3. COC1CO1.F; reaction energy 27.3 ± 0.4 kcal/mol; barrier 69.7 ± 0.4 kcal/mol  (loss of hydrogen fluoride)
4. COC(C)=O.F; reaction energy -18.4 ± 0.4 kcal/mol; barrier 70.0 ± 0.5 kcal/mol  (loss of hydrogen fluoride)
5. C=C(O)OC.F; reaction energy 7.6 ± 0.4 kcal/mol; barrier 73.6 ± 0.4 kcal/mol  (loss of hydrogen fluoride)
6. CO/C=C\F.O; reaction energy 22.2 ± 0.4 kcal/mol; barrier 73.7 ± 0.4 kcal/mol  (loss of water)
7. COC(F)CO; reaction energy -2.0 ± 0.4 kcal/mol; barrier 73.8 ± 0.4 kcal/mol
8. CO/C=C/F.O; reaction energy 22.1 ± 0.4 kcal/mol; barrier 74.0 ± 0.4 kcal/mol  (loss of water)
9. COCC(O)F; reaction energy -1.9 ± 0.4 kcal/mol; barrier 74.9 ± 0.4 kcal/mol
10. COC(=O)CF.[H][H]; reaction energy 11.7 ± 0.4 kcal/mol; barrier 82.6 ± 0.5 kcal/mol  (loss of hydrogen)
11. CF.COC=O; reaction energy 1.9 ± 0.4 kcal/mol; barrier 88.5 ± 0.4 kcal/mol  (loss of fluoromethane)

* * *

# CCC#CCPN
1. CC/C=C1\CP1N; reaction energy -3.4 ± 0.5 kcal/mol; barrier 55.3 ± 2.1 kcal/mol
2. CCC#CC=P.N; reaction energy 26.0 ± 0.5 kcal/mol; barrier 57.0 ± 0.5 kcal/mol  (loss of ammonia)
3. C=C=C(CC)PN; reaction energy 1.7 ± 0.5 kcal/mol; barrier 60.1 ± 0.5 kcal/mol  ([1,3] shift of a group)

* * *

# [C-]#[N+]C12C=C1C(=O)O2
1. [C-]#[N+]C(=O)C=C=C=O; reaction energy -60.2 ± 0.6 kcal/mol; barrier 0.7 ± 0.6 kcal/mol
2. O=C=O.[C-]#[N+]C1=C=C1; reaction energy -33.7 ± 0.6 kcal/mol; barrier 12.8 ± 0.6 kcal/mol  (retro-[2+2] cycloaddition)
3. [C-]#[N+]C1=C=CC(=O)O1; reaction energy -30.2 ± 2.1 kcal/mol; barrier 28.0 ± 0.6 kcal/mol

* * *

# COC(O)(COC(C)=O)C(=O)O
1. CC(=O)OCC(=O)C(=O)O.CO; reaction energy 16.7 ± 0.5 kcal/mol; barrier 51.3 ± 0.5 kcal/mol  (loss of methanol)
2. COC1(COC(C)=O)OC1(O)O; reaction energy 29.3 ± 0.5 kcal/mol; barrier 53.9 ± 0.5 kcal/mol
3. COC(CO)(OC(C)=O)C(=O)O; reaction energy 5.5 ± 0.5 kcal/mol; barrier 61.4 ± 0.5 kcal/mol

* * *

# C[C@@H]1CN(CO)C[C@H]1S
1. C=O.C[C@@H]1CNC[C@H]1S; reaction energy 20.2 ± 0.6 kcal/mol; barrier 40.7 ± 0.6 kcal/mol  (loss of formaldehyde)
2. CCCN(CO)CC=S; reaction energy 18.3 ± 0.6 kcal/mol; barrier 73.1 ± 0.7 kcal/mol
3. CC(C=S)CN(C)CO; reaction energy 16.2 ± 0.6 kcal/mol; barrier 75.9 ± 0.6 kcal/mol

* * *

# CC(F)(CO)C(=S)S
1. CC1(CO)SC1=S.F; reaction energy 15.9 ± 0.6 kcal/mol; barrier 35.9 ± 0.6 kcal/mol  (loss of hydrogen fluoride)
2. C=O.CC(F)=C(S)S; reaction energy 30.1 ± 0.6 kcal/mol; barrier 42.1 ± 0.6 kcal/mol  (loss of formaldehyde)
3. C=C(CO)C(=S)S.F; reaction energy 14.9 ± 0.6 kcal/mol; barrier 56.5 ± 0.6 kcal/mol  (loss of hydrogen fluoride)
4. C/C(=C\O)C(=S)S.F; reaction energy 7.5 ± 0.6 kcal/mol; barrier 62.5 ± 0.6 kcal/mol  (loss of hydrogen fluoride)
5. CC1(F)COC1=S.S; reaction energy 23.5 ± 0.6 kcal/mol; barrier 67.0 ± 0.6 kcal/mol  (loss of hydrogen sulfide)
6. C[C@@]1(F)COS[C@H]1S; reaction energy 11.5 ± 0.6 kcal/mol; barrier 82.6 ± 0.6 kcal/mol
7. CCC(O)(F)C(=S)S; reaction energy -7.4 ± 0.6 kcal/mol; barrier 110.8 ± 0.6 kcal/mol

* * *

# CO[C@@]12CC[C@H](C)[C@@H]1O2
1. COC1=CC[C@H](C)[C@@H]1O; reaction energy -8.1 ± 0.4 kcal/mol; barrier 55.1 ± 0.4 kcal/mol

* * *

# COC1(N=C=O)CC1
1. COC1=NC(=O)CC1; reaction energy -31.8 ± 0.6 kcal/mol; barrier 42.2 ± 0.6 kcal/mol  ([1,3] shift of a group)
2. C=O.O=CN=C1CC1; reaction energy 40.8 ± 0.6 kcal/mol; barrier 65.4 ± 0.6 kcal/mol  (loss of formaldehyde)
3. COC1=CC1.N=C=O; reaction energy 43.3 ± 0.6 kcal/mol; barrier 66.8 ± 0.6 kcal/mol  (loss of isocyanic acid)
4. COC1=CC1.N#CO; reaction energy 68.0 ± 0.6 kcal/mol; barrier 68.0 ± 0.6 kcal/mol
5. OC1=NC2(CC2)OC1; reaction energy -1.5 ± 0.6 kcal/mol; barrier 83.0 ± 0.6 kcal/mol
6. CO.O=C=NC1=CC1; reaction energy 44.5 ± 0.6 kcal/mol; barrier 84.6 ± 0.6 kcal/mol  (loss of methanol)